Easiest reactions found, calculated (electronic energies, gas phase; products apart, ions in contact)

product, barrier, reaction energy (kcal/mol)

Start: CC(N)(N)OO/N=C1\CN1
CC(N)(N)[O-].O=NC1=[NH+]C1	21.8 ± 2.2	16.9 ± 2.1
CC(N)=O.NC1(N=O)CN1	23.7 ± 0.7	-62.3 ± 0.7
CC(=N)N.OO/N=C1\CN1	33.3 ± 0.7	11.9 ± 0.7